Calculated relative energies of isomers, kcal/mol (gas phase, electronic energies; best shapes found; machine-learned potential, ±0.7 kcal/mol)

| isomer | energy |
|---|---|
| C=C1NCC1(C)C(=O)Cl | 0 |
| C=NC(=C)/C(C)=C(\O)Cl | 7 |
| C=C=NC/C(C)=C(\O)Cl | 18 |
| C#CNC/C(C)=C(/O)Cl | 35 |
| C[C@]12CN=C1C[C@]2(O)Cl | 46 |

---

| isomer | energy |
|---|---|
| C/[O+]=C/O | 0 |
| C[OH+]C=O | 21 |
| C=[O+]CO | 21 |

---

| isomer | energy |
|---|---|
| CC(C)[C@]1(F)N[C@H]2S[C@H]2[C@@H]1F | 0 |
| CC(C)[C@]1(F)N[C@@H](S)C=C1F | 3 |
| CC(C)[C@]1(F)[NH2+][C@@H]([S-])C=C1F | 29 |

---

| isomer | energy |
|---|---|
| S=C1O[C@H]2CC(Cl)=C(Cl)[C@@H]1C2 | 0 |
| OC(=S)C1CC=CC(Cl)=C1Cl | 6 |
| S=COC1C=C(Cl)C(Cl)=CC1 | 19 |
| C=C(Cl)[C@@H](Cl)[C@@H]1C=COC1=S | 21 |
| S[C@@]12O[C@H]3C=C(Cl)[C@]1(Cl)[C@@H]2C3 | 27 |
| C=COC(=S)/C=C(/Cl)C(=C)Cl | 42 |
| SC1=C2CC(CC(Cl)=C2Cl)O1 | 46 |

---

| isomer | energy |
|---|---|
| O=C=Cc1cccnn1 | 0 |
| [O-]C#Cc1ccc[nH+]n1 | 31 |
| O=C=C=C1C=CCN=N1 | 45 |
| O=C=C=C1C2CC=NN12 | 65 |

---

| isomer | energy |
|---|---|
| CN(C)C(=O)C(=S)S | 0 |
| C[N+](C)=C(O)C(=S)[S-] | 7 |
| C[NH+](C)C(=O)C(=S)[S-] | 17 |